Calculated reactions (gas phase, no zero-point energy; closed-shell steps only; from a machine-learned potential)

reactant: C/N=C1\OCN1N=S
product: C1N=NS1.CN=C=O
barrier: 109 ± 2 kJ/mol

reactant: C/N=C1\OCN1N=S
product: C=NN=S.CN=C=O
barrier: 178 ± 9 kJ/mol

reactant: C/N=C1\OCN1N=S
product: C=O.CN=C=NN=S
barrier: 184 ± 2 kJ/mol

reactant: C=C1O[C@H]2O[C@H](C)[Si@@H]1ON2C
product: C=N[C@H]1OC(=C)[Si@@H](O)[C@@H](C)O1
barrier: 214 ± 3 kJ/mol

reactant: C=C1OC(Cl)=CC=C1C
product: C=C=C(C)/C=C\C(=O)Cl
barrier: 150 ± 3 kJ/mol

reactant: C=C1OC(Cl)=CC=C1C
product: CC1=C2CC1C=C(Cl)O2
barrier: 394 ± 3 kJ/mol

reactant: CC(=O)N(O)CCCl
product: C=CN(O)C(C)=O.Cl
barrier: 281 ± 2 kJ/mol

reactant: CC(=O)N(O)CCCl
product: CC(=O)/N=C/CCl.O
barrier: 294 ± 2 kJ/mol

reactant: CC(=O)N(O)CCCl
product: CC(=O)/N=C\CCl.O
barrier: 295 ± 2 kJ/mol

reactant: CC(=O)N(O)CCCl
product: C=C(O)N(O)CCCl
barrier: 302 ± 2 kJ/mol